Calculated reactions, lowest barriers found (electronic energies, gas phase; products apart; closed-shell steps only; machine-learned potential)

Start: CNC([SiH3])=C(N)N

| product | barrier (eV) | reaction energy (eV) |
|---|---|---|
| C[NH2+]/C([SiH3])=C(\[NH-])N | 0.98 ± 0.02 | 0.93 ± 0.02 |

Start: C=NC(CN)(CO)CNC

| product | barrier (eV) | reaction energy (eV) |
|---|---|---|
| C/N=C(/CN)CNC.C=O | 2.31 ± 0.03 | 0.96 ± 0.03 |
| C/N=C(\CN)CO.C=NC | 2.44 ± 0.03 | 0.85 ± 0.03 |
| CNCC1(CN)COCN1 | 2.62 ± 0.03 | -0.35 ± 0.03 |
| C=NC(CN)CNC.C=O | 4.28 ± 0.03 | 0.94 ± 0.03 |

Start: CC(C)N1CC1=C=CO

| product | barrier (eV) | reaction energy (eV) |
|---|---|---|
| CC(C)=NCC#CCO | 1.70 ± 0.03 | -0.88 ± 0.03 |
| C=C1/C(=C\O)N1C(C)C | 1.80 ± 0.09 | -0.22 ± 0.03 |
| CC(C)N(C)C#CC=O | 1.97 ± 0.03 | -0.94 ± 0.03 |
| CC(C)NCC#CC=O | 2.04 ± 0.09 | -1.02 ± 0.03 |
| C=CC.O/C=C\C1=NC1 | 2.06 ± 0.03 | -0.17 ± 0.03 |

Start: C#CC(O)(CC)C(=C)C

| product | barrier (eV) | reaction energy (eV) |
|---|---|---|
| C=C.C=C=C(O)C(=C)C | 2.46 ± 0.02 | 0.93 ± 0.02 |
| C#CC.C=C=C(O)CC | 3.18 ± 0.02 | 1.45 ± 0.02 |
| C#C.C=C(C)C(=O)CC | 3.19 ± 0.02 | 0.39 ± 0.02 |
| C=C(C)C1(CC)OC1=C | 3.31 ± 0.02 | -0.03 ± 0.02 |
| C#CC(=O)C(=C)C.CC | 3.84 ± 0.02 | 0.38 ± 0.02 |